Retro-[2+2] cycloaddition, calculated barrier (electronic energies, gas phase; closed-shell steps only)

barrier in kcal/mol
C#COCC1(Cl)CC(=O)O1>>C#COCC(=C)Cl.O=C=O  43.0 ± 0.7
CCPC1(C=N)NCN1>>C=N.CCPC(=N)C=N  43.1 ± 2.1
CCC1(F)OCN1C>>C=O.CC/C(F)=N/C  44.4 ± 0.6
COC(N)ON1C=NC1>>C#N.C=NOC(N)OC  45.5 ± 2.1
CC1CC(=S)N1>>C=CC.N=C=S  48.4 ± 0.4
C[C@@H]1CC(=O)[C@H]1CBr>>C=CC.O=C=CCBr  48.9 ± 0.6
CCC1(F)OCN1C>>C=O.CC/C(F)=N\C  49.4 ± 0.6
C[C@@H]1CCN1[C@]1(F)C[C@H]1Br>>C=CC.C=N[C@]1(F)C[C@H]1Br  61.5 ± 2.1
CN1C[C@@H](N)[C@H]1O>>C/N=C/O.C=CN  64.0 ± 2.1
CC[C@@H]1OC[C@@]1(C)Br>>C=C(C)Br.CCC=O  67.2 ± 0.6